Isomers by computed energy, eV (electronic energies, gas phase; best shapes found; from a machine-learned potential)

| isomer | energy |
|---|---|
| CO[C@@]1(C)CS[C@@H](C)S1 | 0.00 |
| COC1(C)CSCCS1 | 0.07 ± 0.03 |
| C=CSC(C)(CS)OC | 0.88 ± 0.03 |

| isomer | energy |
|---|---|
| NC1=NC1C(=O)F | 0.00 |
| Nc1cc(F)on1 | 0.35 ± 0.02 |
| N=c1cc(F)o[nH]1 | 1.15 ± 0.02 |

| isomer | energy |
|---|---|
| C[C@@H]1OCB[C@]1(C)Cl | 0.00 |
| C/C(Cl)=C/CBCO | 0.24 ± 0.02 |
| C=CC(C)(Cl)BCO | 0.45 ± 0.02 |

| isomer | energy |
|---|---|
| CCC(N)=O | 0.00 |
| CCC(=N)O | 0.49 ± 0.02 |
| C/C=C(/N)O | 1.04 ± 0.02 |
| C/C=C(\N)O | 1.04 ± 0.02 |
| NC1(O)CC1 | 1.58 ± 0.02 |

| isomer | energy |
|---|---|
| O=C(C=C=NC(F)(F)F)CO | 0.00 |
| OCc1cc(C(F)(F)F)no1 | 0.16 ± 0.04 |
| O=CC1CC(C(F)(F)F)=NO1 | 0.63 ± 0.04 |
| OC=C=C/C(=N\O)C(F)(F)F | 1.93 ± 0.04 |
| O/C=C1\C=C(C(F)(F)F)[N-][OH+]1 | 3.32 ± 0.04 |

| isomer | energy |
|---|---|
| Cc1cc(N(C)C)c(N)[nH]1 | 0.00 |
| CC1=CC(N(C)C)C(N)=N1 | 0.12 ± 0.03 |
| CC1=NC(N)C(N(C)C)=C1 | 0.14 ± 0.03 |
| CC1=CC(N)(N(C)C)C=N1 | 0.78 ± 0.03 |
| CC(=N)/C=C(\C=N)N(C)C | 1.00 ± 0.03 |
| Cc1cc(N(C)C)cn1N | 1.01 ± 0.03 |
| CC1=N[C@@H]2N[C@]2(N(C)C)C1 | 1.07 ± 0.03 |